Calculated relative energies of isomers, kcal/mol (gas phase, electronic energies; best shapes found; ±0.6 kcal/mol)

isomer,energy
CC(=O)C(C)N=[N+]=[N-],0.0
CC(=O)/C(C)=N/N=N,7.7
CC(=O)/C(C)=N\N=N,11.7
C/C=N\N=N/C(C)=O,11.9
C/C(=N/[N+]#N)C(C)[O-],33.1

isomer,energy
CC1CNC=C1[SiH2]CCl,0.0
CC(C)=C(C=N)[SiH2]CCl,7.0
C=C(C)/C(=C\N)[SiH2]CCl,7.4
CC1(C)NC=C1[SiH2]CCl,21.1